Calculated reactions (gas phase, no zero-point energy; products apart; closed-shell steps only; machine-learned potential)

reactant: COC[SiH:1](OC)[NH:2][OH:3]
product: COC[Si:1](OC)([NH2:2])[OH:3]
bonds: broken Si1–H4, N2–O3; formed Si1–O3, N2–H4
barrier: 191 ± 2 kJ/mol
reaction energy: -378 ± 2 kJ/mol

reactant: CO[CH2:1][SiH:2](OC)[NH:3][OH:4]
product: CO[CH2:1][NH:3][SiH:2](OC)[OH:4]
bonds: broken C1–Si2, N3–O4; formed C1–N3, Si2–O4
barrier: 216 ± 9 kJ/mol
reaction energy: -340 ± 2 kJ/mol

reactant: COC[SiH:1](N[OH:2])OC
product: COC[Si:1]1(OC)N[O:2]1.[H:3][H:4]
bonds: broken Si1–H3, O2–H4; formed Si1–O2, H3–H4
barrier: 239 ± 2 kJ/mol
reaction energy: +68 ± 2 kJ/mol

reactant: COC[SiH:1](OC)[NH:2][OH:3]
product: COC[Si:1](OC)=[NH:2].[OH2:3]
bonds: broken Si1–H4, N2–O3; formed O3–H4
barrier: 312 ± 2 kJ/mol
reaction energy: -45 ± 2 kJ/mol

reactant: COC[SiH:1](NO)[O:2][CH3:3]
product: COC[Si:1](NO)=[O:2].[CH4:3]
bonds: broken Si1–H4, O2–C3; formed C3–H4
barrier: 349 ± 2 kJ/mol
reaction energy: +50 ± 2 kJ/mol